Loss of hydrogen sulfide, calculated reaction energy (electronic energies, gas phase; products apart; closed-shell steps only; machine-learned potential)

reaction energy in kcal/mol
- O=C(S)/C=C(\O)F → O=C=CC(=O)F.S: 16.4 ± 0.5
- C/C(CS)=C(/N)SN → C=C(C)C(=N)SN.S: 13.8 ± 0.6
- C/C(Cl)=C1/CCON1S → C=C(Cl)C1=NOCC1.S: -1.8 ± 0.6
- C=C(C)OCC(C)(O)S → C=C(C)OCC(C)=O.S: 10.8 ± 0.6
- CC(S)C(=N)S → CC1SC1=N.S: 25.2 ± 0.4
- C=C(C)OCC(C)(O)S → C=C(C)O/C=C(\C)O.S: 23.2 ± 0.6
- C[C@@H]1C[C@@H](S)C[C@@H]1O → C[C@@H]1CC=C[C@@H]1O.S: 19.3 ± 0.6
- CC[SiH2]OCS → S.[CH2-]/[O+]=[SiH]/CC: 73.3 ± 2.0
- CC(S)C(=N)S → C=CC(=N)S.S: 21.2 ± 0.4
- C/C(S)=C/CCCN → C=C=CCCCN.S: 38.1 ± 0.6